Calculated relative energies of isomers, kcal/mol (electronic energies, gas phase; best shapes found; ±0.6 kcal/mol)

| isomer | energy |
|---|---|
| C[C@H]1[C@@H](C)PO[C@H]1S | 0 |
| CCC(C)POC=S | 7 |
| C[C@@H](PO)[C@H](C)C=S | 8 |